Isomers, calculated energies in kcal/mol (electronic energies, gas phase; best shapes found)

CC1(C)[C@H](C#N)[C@H]1C=O < CC(C)=[N+]=C=C/C=C\[O-] < CC1(C)N=C=CC1C=O
0.0, 42.3 ± 2.1, 65.7 ± 2.1

C[C@@H](P)[C@@H](F)Cl < CC(Cl)C=[PH2]F < C[C@H](Cl)[C@H](F)P
0.0, 1.8 ± 0.4, 1.9 ± 0.4

C/C=C/C/C(C)=N/CC < C=C/C(C)=C(\C)NCC < CCNC1(C)CC=C1C < CC[NH2+]C1(C)C=C[C-]1C
0.0, 1.8 ± 0.6, 11.5 ± 0.6, 75.5 ± 0.6

NC[C@H](N)[C@@H]1CONSC1 < C=C(CSNO)C(N)CN < NCC(N)C1CS[NH+]([O-])C1 < N=[S+]C[C@@H](C[O-])[C@@H](N)CN
0.0, 6.8 ± 0.7, 12.6 ± 0.7, 34.1 ± 2.1

CCC(N)(CC)SSC < CCC(CC)(SC)SN < CCC(C)(CSN)SC ≈ CC[C@H](SN)[C@H](C)SC
0.0, 14.7 ± 0.6, 16.2 ± 0.6, 16.2 ± 0.6

CCC1=C(C)CO[SiH2]1 < CCC([SiH]=O)=C(C)C < C=C(C)C1(CC)O[SiH2]1 < CC/C([SiH3])=C(\C)C=O < CCC1=C(C)C[OH+][SiH-]1
0.0, 13.4 ± 0.6, 34.9 ± 0.6, 36.2 ± 0.6, 57.1 ± 0.6